Calculated barriers (gas phase, electronic energies; relative to separate molecules; ±0.7 kcal/mol)

CC(O)C=C=S.O=C1OO1
  C/C(O)=C\[C]SOC(=O)O   Ea = 4.0 kcal/mol
  CC(C=C=S)OC(=O)OO   Ea = 30.1 kcal/mol
  C[C@H](O)[C@H]1C(=O)OOC1=S   Ea = 31.5 kcal/mol


C=C=C1[C@H](BCBr)[Si@@H]1S
  C=C=CC(BCBr)[SiH]=S   Ea = 35.1 kcal/mol
  CC#C[SiH](S)/C=B\CBr   Ea = 37.6 kcal/mol


CC1(C)CC/C1=C(\O)Cl
  CC1(C)CCC1=C=O.Cl   Ea = 44.7 kcal/mol
  CC1(C)CCC1C(=O)Cl   Ea = 68.1 kcal/mol
  C=C(C(=O)Cl)C(C)(C)C   Ea = 100.2 kcal/mol